Calculated relative energies of isomers, kcal/mol (gas phase, electronic energies; best shapes found; ±0.6 kcal/mol)

| isomer | energy |
|---|---|
| CSBC1=CCC(=O)O1 | 0.0 |
| CSBC1C=CC(=O)O1 | 3.7 |
| CSB1C(=O)CCC1=O | 11.9 |
| C=CC(=O)[BH-](C#[O+])SC | 22.8 |
| CSBC(=O)CC=C=O | 29.2 |
| CS/B=C1\CCC(=O)O1 | 29.4 |

---

| isomer | energy |
|---|---|
| C=C(C=S)B(O)O | 0.0 |
| OB(O)/C=C/C=S | 0.8 |
| OB(O)/C=C\C=S | 2.4 |
| OB(O)C1=CC1S | 31.5 |

---

| isomer | energy |
|---|---|
| CCN1[C]CCCC1 | 0.0 |
| C#CN(CC)CCC | 6.9 |
| C=[C-]/[N+](=C/CC)CC | 32.2 |

---

| isomer | energy |
|---|---|
| C[Si](C)(C)/C=C\C=N | 0.0 |
| C[Si](C)(C)C1CC1=N | 16.1 |
| C[Si](C)(C)C1C=C1N | 34.1 |
| C[Si](C)(C)/C=C\[C]N | 34.8 |
| C[Si](C)(C)C1(N)C=C1 | 39.1 |